Computed reactions, easiest found (gas phase, no zero-point energy; reactants and products apart; closed-shell steps only)

reactant: CCC(O)C(C)(F)F
product: C=C(F)C(O)CC.F
barrier: 61.5 ± 0.6 kcal/mol
reaction energy: 25.7 ± 0.6 kcal/mol

reactant: CCC(O)C(C)(F)F
product: CC/C(O)=C(\C)F.F
barrier: 71.5 ± 0.6 kcal/mol
reaction energy: 20.4 ± 0.6 kcal/mol

reactant: CCC(O)C(C)(F)F
product: CC/C(O)=C(/C)F.F
barrier: 72.8 ± 0.6 kcal/mol
reaction energy: 23.7 ± 0.6 kcal/mol

reactant: CCC(O)C(C)(F)F
product: C/C=C/C(C)(F)F.O
barrier: 76.1 ± 0.6 kcal/mol
reaction energy: 15.0 ± 0.6 kcal/mol

reactant: CCC(O)C(C)(F)F
product: CC.CC(F)(F)C=O
barrier: 94.6 ± 0.6 kcal/mol
reaction energy: 21.2 ± 0.6 kcal/mol

reactant: CCC(O)C(C)(F)F
product: CC(F)F.CCC=O
barrier: 103.5 ± 0.6 kcal/mol
reaction energy: 18.3 ± 0.6 kcal/mol

* * *

reactant: C=CCC#N.O=[O+][O-]
product: N#CCC1COOO1
barrier: 4.5 ± 1.1 kcal/mol
reaction energy: -55.3 ± 1.2 kcal/mol

reactant: C=CCC#N.O=[O+][O-]
product: C=CCC1=NOOO1
barrier: 19.4 ± 0.6 kcal/mol
reaction energy: -18.4 ± 0.6 kcal/mol

reactant: C=CCC#N.O=[O+][O-]
product: N#CC/C=C/OOO
barrier: 36.7 ± 2.1 kcal/mol
reaction energy: -43.8 ± 0.6 kcal/mol